[4+2] cycloaddition, calculated (electronic energies, gas phase; relative to separate molecules)

barrier, reaction energy in kcal/mol
CC(C)=CF.Cc1cncp1Cl>>CC1(C)[C@@H]2N=C[C@](C)([C@@H]1F)P2Cl  16.4 ± 0.8  -32.3 ± 0.8
C=NNCC.O=N/C(S)=C/F>>CCNN1CON=C(S)C1F  17.9 ± 0.8  -36.8 ± 0.8
N=CC#CN=S.O=C=CC1=NN1>>N=CC1=C=NSC(C2=NN2)C1=O  18.1 ± 2.2  -44.8 ± 2.2
C#CC(=O)F.C=C(C)ONC>>CNOC1(C)CC=C=C(F)O1  21.6 ± 0.8  2.1 ± 0.8
FC#C/C=C\S.O/N=C(\Cl)N=S>>ON1C(Cl)=NSC(/C=C\S)=C1F  22.8 ± 0.8  -75.1 ± 0.8
C#C/C(C)=C/S.C1=C[C@H]2N=N[C@@H]12>>CC1=C=C[C@@H]2[C@H]3N=N[C@H]3[C@@H]2[C@H]1S  23.4 ± 0.8  -26.2 ± 0.8
CC(C)=CF.Cc1cncp1Cl>>CC1(C)[C@@H](F)[C@]2(C)C=N[C@H]1P2Cl  23.5 ± 0.8  -31.3 ± 0.8
C#C/C(C)=C/S.C1=C[C@H]2N=N[C@@H]12>>CC1=C=C[C@@H]2[C@@H]3N=N[C@@H]3[C@@H]2[C@H]1S  24.7 ± 0.8  -24.7 ± 0.8
C=CC(=C)CBr.PCC1N=NO1>>PCC1ON2CC(CBr)=CCN12  28.6 ± 0.8  -9.0 ± 0.9
C=CC#CC.O=C(F)c1nccs1>>C=CC1=C(C)[C@@H]2C=N[C@@]1(C(=O)F)S2  33.7 ± 0.9  -9.9 ± 0.9
C#CC(=O)F.C=C(C)ONC>>CNOC1(C)C=C=C(F)OC1  37.3 ± 0.8  8.7 ± 0.8
C/C=C/CPC.C=C1CN=C1P>>CPC[C@@H]1CC2=C(P)N(C2)[C@H]1C  45.9 ± 0.8  26.3 ± 0.8